Easiest reactions found, calculated (electronic energies, gas phase; products apart; closed-shell steps only)

# OC1CCC1(Cl)Cl
- Cl.OC1CC=C1Cl: activation energy 61.7 ± 0.5 kcal/mol   ΔE +22.7 ± 0.5 kcal/mol
- C=C.OC=C(Cl)Cl: activation energy 71.9 ± 2.1 kcal/mol   ΔE +27.4 ± 0.5 kcal/mol
- ClC1(Cl)C=CC1.O: activation energy 78.2 ± 0.5 kcal/mol   ΔE +21.0 ± 0.5 kcal/mol
- O=CCCC(Cl)Cl: activation energy 80.1 ± 0.5 kcal/mol   ΔE -9.1 ± 0.5 kcal/mol
- CCC(Cl)(Cl)C=O: activation energy 81.5 ± 0.5 kcal/mol   ΔE -9.1 ± 0.5 kcal/mol

* * *

# CBC1CSC=C1N
- CB1CCSC=C1N: activation energy 40.4 ± 0.6 kcal/mol   ΔE -16.9 ± 0.6 kcal/mol
- C=CC(N)(BC)C=S: activation energy 41.5 ± 0.6 kcal/mol   ΔE +19.3 ± 0.6 kcal/mol
- CB[C@H]1C[C@]1(N)C=S: activation energy 58.3 ± 2.1 kcal/mol   ΔE +21.0 ± 0.6 kcal/mol
- C/[BH-]=C1/C[S+]=CC1N: activation energy 60.0 ± 2.1 kcal/mol   ΔE +56.4 ± 2.1 kcal/mol
- CBC1CSCC1=N: activation energy 66.9 ± 0.6 kcal/mol   ΔE -2.8 ± 0.6 kcal/mol

* * *

# NN(F)F
- F.N=NF: activation energy 27.5 ± 0.3 kcal/mol   ΔE -37.0 ± 0.3 kcal/mol